Loss of ethylene, calculated barrier and reaction energy (electronic energies, gas phase; products apart; closed-shell steps only; machine-learned potential)

barrier, reaction energy in kcal/mol
- NC1CP(O)CCO1 → C=C.NC(O)CP=O: 46.1 ± 0.6, 32.3 ± 0.6
- CCO/C=C/C(C)(C)Cl → C=C.CC(C)(Cl)CC=O: 51.1 ± 0.6, 10.9 ± 0.6
- C=C1[SiH2]C(C=O)(CC)C1=C → C=C.C=C1[SiH2]C(C=O)=C1C: 54.3 ± 0.7, 19.3 ± 0.7
- CCC(=C=CS)C(C)N → C=C.CC(N)C#CCS: 61.1 ± 0.7, 29.5 ± 0.6
- C=C(C)SC(Cl)(Cl)OCC → C=C.C=C(C)SC(O)(Cl)Cl: 63.5 ± 0.7, 20.4 ± 0.7
- B/C(C#N)=C\CC → BC(=C)C#N.C=C: 69.9 ± 0.5, 28.8 ± 0.5
- C=C1PCCS1 → C=C.S=C1CP1: 70.2 ± 0.4, 54.4 ± 0.5
- CCC(=C=O)C(C)CP → C=C.CC(C#CO)CP: 71.5 ± 0.6, 55.6 ± 0.6
- CCOC1CSC1 → C=C.OC1CSC1: 72.8 ± 0.5, 19.2 ± 0.5
- CCOCOC(C)O → C=C.CC(O)OCO: 75.0 ± 0.3, 17.2 ± 0.3
- CCSC(N)N(C)C → C=C.CN(C)C(N)S: 78.8 ± 0.6, 25.4 ± 0.6
- CCC(CC)(CN)SC → C=C.CCC(CN)SC: 108.3 ± 0.7, 24.5 ± 0.6